Easiest reactions found, calculated (electronic energies, gas phase; relative to separate molecules; products apart, ions in contact; closed-shell steps only; from a machine-learned potential)

From C=CN(C)/N=C(\C=N)CO
→ C=CN(C)N=C=CN.C=O: barrier 209 ± 3 kJ/mol, ΔE 160 ± 3 kJ/mol  (loss of formaldehyde)

* * *

From O=NOCS
→ C=O.O=NS: barrier 125 ± 1 kJ/mol, ΔE 40 ± 2 kJ/mol  (loss of formaldehyde)
→ N=O.O=CS: barrier 159 ± 2 kJ/mol, ΔE 23 ± 1 kJ/mol
→ C=S.O=NO: barrier 167 ± 2 kJ/mol, ΔE 75 ± 1 kJ/mol
→ O=NSCO: barrier 191 ± 2 kJ/mol, ΔE -47 ± 1 kJ/mol

* * *

From O=C1OC=C(O)C1=O
→ O=C/C(O)=C1/OC1=O: barrier 199 ± 1 kJ/mol, ΔE 149 ± 1 kJ/mol  ([1,5] shift of a group)
→ O=C1COC(=O)C1=O: barrier 332 ± 2 kJ/mol, ΔE 8 ± 1 kJ/mol

* * *

From Cc1nsc(=O)o1.N=C=NC=O
→ Cc1oc(=O)s[n+]1C(=N)/N=C\[O-]: barrier 61 ± 4 kJ/mol, ΔE 49 ± 4 kJ/mol  (addition)
→ CC1=NSC(O)(N=C=NC=O)O1: barrier 130 ± 4 kJ/mol, ΔE 33 ± 4 kJ/mol  (addition)
→ C=C1OC(=O)SN1C(O)N=C=N: barrier 174 ± 4 kJ/mol, ΔE 75 ± 4 kJ/mol  (addition)

* * *

From CC(CCC#N)COCO
→ C=C(C)COCO.C=C=N: barrier 314 ± 3 kJ/mol, ΔE 208 ± 3 kJ/mol
→ C=O.CC(CO)CCC#N: barrier 333 ± 3 kJ/mol, ΔE 71 ± 3 kJ/mol  (loss of formaldehyde)
→ CC1(COCO)CC[C]N1: barrier 385 ± 3 kJ/mol, ΔE 149 ± 3 kJ/mol
→ CC(C)CCC#N.O=CO: barrier 403 ± 3 kJ/mol, ΔE -50 ± 3 kJ/mol  (loss of formic acid)
→ C[C@H]1CCC(=N)[C@H]1OCO: barrier 409 ± 3 kJ/mol, ΔE -7 ± 3 kJ/mol
→ C[C@H](COCO)[C@@H]1CC1=N: barrier 489 ± 3 kJ/mol, ΔE 161 ± 3 kJ/mol

* * *

From CC1SBOCS1
→ CC1S[BH2-]OC=[S+]1: barrier 229 ± 2 kJ/mol, ΔE 141 ± 2 kJ/mol  (hydrogen shift)
→ BOCSC(C)=S: barrier 256 ± 2 kJ/mol, ΔE 153 ± 2 kJ/mol
→ CCSBOC=S: barrier 307 ± 9 kJ/mol, ΔE 48 ± 2 kJ/mol
→ C=CSBOCS: barrier 328 ± 2 kJ/mol, ΔE 88 ± 2 kJ/mol
→ B1OCSCCS1: barrier 382 ± 2 kJ/mol, ΔE 26 ± 2 kJ/mol

* * *

From C=C(NC=N)NOOCC
→ C=C(NC=N)[NH+]=O.CC[O-]: barrier 54 ± 9 kJ/mol, ΔE -40 ± 3 kJ/mol  (dissociation)
→ CCOO/N=C1\CC(N)N1: barrier 201 ± 3 kJ/mol, ΔE 12 ± 3 kJ/mol
→ C=C(/N=C/N)NOOCC: barrier 207 ± 3 kJ/mol, ΔE -12 ± 3 kJ/mol  ([1,3] hydrogen shift)
→ CCOO/N=C(/C)NC=N: barrier 236 ± 3 kJ/mol, ΔE -30 ± 3 kJ/mol  ([1,3] hydrogen shift)

* * *

From C=C=C1[C@H](C)[C@@]1(N)O
→ CC#CC(C)C(N)=O: barrier 77 ± 3 kJ/mol, ΔE -202 ± 2 kJ/mol
→ C=C/C(=C/C)C(N)=O: barrier 127 ± 2 kJ/mol, ΔE -242 ± 2 kJ/mol

* * *

From CC(=O)CCON=O
→ CC(=O)CC=O.N=O: barrier 176 ± 2 kJ/mol, ΔE 58 ± 9 kJ/mol
→ C=CC(C)=O.O=NO: barrier 225 ± 2 kJ/mol, ΔE 66 ± 2 kJ/mol
→ O=NCC(=O)CCO: barrier 246 ± 2 kJ/mol, ΔE -4 ± 2 kJ/mol
→ C/C(=C/CO)ON=O: barrier 251 ± 2 kJ/mol, ΔE 67 ± 2 kJ/mol
→ C=C(O)CCON=O: barrier 291 ± 2 kJ/mol, ΔE 47 ± 2 kJ/mol  ([1,3] hydrogen shift)
→ C/C(O)=C/CON=O: barrier 300 ± 2 kJ/mol, ΔE 38 ± 2 kJ/mol  ([1,3] hydrogen shift)

* * *

From N#CNOCO.O[C@H]1C=N[C@H]1O
→ N=C(NOCO)N1C=C(O)C1O: barrier 138 ± 4 kJ/mol, ΔE -85 ± 4 kJ/mol  (addition)
→ N=C=NOCO.O[C@H]1C=N[C@H]1O: barrier 166 ± 4 kJ/mol, ΔE 22 ± 4 kJ/mol  (hydrogen shift, carried by another molecule)
→ N=C(NOCO)[C@@H]1N=C(O)[C@H]1O: barrier 167 ± 4 kJ/mol, ΔE -152 ± 4 kJ/mol  (addition)
→ N=C(NOCO)O[C@@H]1N=C[C@@H]1O: barrier 189 ± 4 kJ/mol, ΔE -96 ± 4 kJ/mol  (addition)
→ N=C(NOCO)O[C@H]1C=N[C@H]1O: barrier 195 ± 4 kJ/mol, ΔE -89 ± 4 kJ/mol  (addition)

* * *

From NC1=C(C(C=O)CBr)CSC1
→ C=O.N=C1CSC/C1=C/CBr: barrier 266 ± 4 kJ/mol, ΔE 130 ± 3 kJ/mol  (loss of formaldehyde)
→ C=O.N=C1CSC/C1=C\CBr: barrier 301 ± 4 kJ/mol, ΔE 128 ± 3 kJ/mol  (loss of formaldehyde)
→ NC1=C(/C(=C/O)CBr)CSC1: barrier 305 ± 3 kJ/mol, ΔE 18 ± 3 kJ/mol  ([1,3] hydrogen shift)

* * *

From CC1=NCC(O)(F)C1
→ CC1=NCC(=O)C1.F: barrier 174 ± 2 kJ/mol, ΔE 34 ± 2 kJ/mol  (loss of hydrogen fluoride)
→ C=C(C)NCC(=O)F: barrier 296 ± 2 kJ/mol, ΔE 20 ± 2 kJ/mol
→ C=C1CC(O)(F)CN1: barrier 303 ± 2 kJ/mol, ΔE 36 ± 2 kJ/mol  ([1,3] hydrogen shift)
→ CC1=NC=C(F)C1.O: barrier 331 ± 2 kJ/mol, ΔE 99 ± 2 kJ/mol  (loss of water)
→ C/N=C(/C)CC(=O)F: barrier 344 ± 2 kJ/mol, ΔE 21 ± 2 kJ/mol
→ CC(C)=NCC(=O)F: barrier 349 ± 2 kJ/mol, ΔE 11 ± 2 kJ/mol